[1,2] hydrogen shift: 10 computed examples (gas phase, no zero-point energy; closed-shell steps only)

(barrier, reaction energy; kcal/mol)
- OC1=C(S)CN1 → OC1=[NH+]CC1[S-]: 38.5 ± 0.4, 5.9 ± 0.4
- C=C(Cl)C(C)(C)/C=N/S → C=C(Cl)C(C)(C)/C=[NH+]/[S-]: 49.1 ± 0.7, 6.6 ± 0.6
- C=C1N=C(CC)C(C)N1 → C=C1[N-]C(CC)C(C)=[NH+]1: 51.5 ± 0.6, 36.3 ± 0.6
- C=NC1=CNOC1(C)C → C=NC1[C]NOC1(C)C: 57.9 ± 0.6, 21.1 ± 0.7
- CC1(C)CCC(=O)N(O)C1 → CC1(C)CCC(=O)[NH+]([O-])C1: 62.0 ± 0.7, 31.1 ± 0.7
- N#C/N=C\C=S → N#C[N-]CC#[S+]: 62.6 ± 0.5, 40.4 ± 0.4
- N=C1C=NC2NCC2=C1Br → [NH-]C1=C(Br)[C@@H]2C=[NH+][C@@H]2N=C1: 63.5 ± 0.7, 50.2 ± 3.1
- CN(C#CN)CCN → CN([C]C=N)CCN: 69.8 ± 0.6, 6.4 ± 0.6
- CC1=CCN(C)C1F → CC1=CC[NH+](C)[C-]1F: 80.1 ± 0.6, 52.0 ± 0.6
- CCCC(S)(C/C=N\N)OC → CCCC(S)(C[C]NN)OC: 84.2 ± 0.8, 41.4 ± 0.8